Calculated reaction path (gas phase, electronic energies; ±0.5 kcal/mol)

C=C1C[C@H](C)C[C@@H]1C → C=CCC(C)C(=C)C

Start (Å)
C -1.966 1.043 0.570
C -0.780 0.839 -0.001
C -0.528 0.423 -1.421
C 0.545 -0.675 -1.286
C -0.100 -2.050 -1.175
C 1.316 -0.311 0.010
C 0.568 0.867 0.673
C 0.555 0.817 2.188
H -2.880 0.961 -0.000
H -2.054 1.300 1.616
H -0.125 1.275 -1.975
H -1.425 0.080 -1.936
H 1.211 -0.666 -2.148
H -0.804 -2.069 -0.341
H -0.646 -2.304 -2.083
H 0.649 -2.823 -0.999
H 2.357 -0.055 -0.189
H 1.323 -1.167 0.689
H 1.056 1.797 0.358
H 0.047 1.682 2.614
H 1.573 0.803 2.580
H 0.045 -0.082 2.535

Saddle point (Å), 66.0 kcal/mol above the start
C -1.752 0.053 0.419
C -0.720 0.905 -0.125
C -0.488 0.675 -1.512
C 0.528 -0.743 -1.252
C -0.216 -1.938 -1.006
C 1.363 -0.262 -0.052
C 0.628 0.978 0.559
C 0.626 0.987 2.075
H -2.723 0.175 -0.054
H -1.844 0.023 1.501
H 0.189 1.360 -2.015
H -1.342 0.408 -2.127
H 1.035 -0.742 -2.214
H -1.399 -1.010 0.041
H -0.710 -2.452 -1.820
H -0.070 -2.497 -0.092
H 2.386 -0.014 -0.338
H 1.421 -1.057 0.691
H 1.131 1.882 0.204
H 0.071 1.839 2.468
H 1.646 1.042 2.456
H 0.178 0.076 2.473

Product (Å), 15.8 kcal/mol from the start
C -1.812 -0.124 0.603
C -0.858 0.753 -0.155
C -1.267 1.507 -1.177
C 1.091 -1.290 -1.132
C 0.545 -2.481 -1.371
C 1.203 -0.661 0.219
C 0.591 0.747 0.273
C 0.776 1.348 1.665
H -2.827 0.003 0.234
H -1.806 0.107 1.669
H -0.571 2.125 -1.728
H -2.302 1.523 -1.487
H 1.478 -0.712 -1.965
H -1.541 -1.175 0.496
H 0.490 -2.886 -2.371
H 0.142 -3.085 -0.568
H 2.256 -0.574 0.497
H 0.732 -1.304 0.966
H 1.136 1.371 -0.442
H 0.371 2.358 1.711
H 1.835 1.391 1.920
H 0.277 0.746 2.424

Bond lengths, start to saddle to product (Å; atoms in order): C3–C4 1.54, 1.76, 3.66; C5–H14 1.09, 1.83, 3.09; C1–H14 3.44, 1.18, 1.09


CC(C[SiH2]N)NN → C[C@H]1C[Si@H](N)NN1.[H][H] (loss of hydrogen)

Start (Å)
C 1.676 1.112 -0.340
C 0.863 0.645 0.865
C -0.636 0.705 0.601
Si -1.405 -0.516 -0.602
N -2.966 0.175 -0.907
N 1.216 -0.703 1.320
N 0.973 -1.638 0.267
H 1.455 0.511 -1.222
H 2.746 1.051 -0.133
H 1.441 2.149 -0.580
H 1.104 1.293 1.711
H -1.178 0.594 1.542
H -0.889 1.700 0.221
H -0.607 -0.650 -1.843
H -1.729 -1.849 -0.063
H -3.686 -0.400 -1.314
H -3.040 1.115 -1.259
H 2.197 -0.716 1.580
H 0.794 -2.538 0.685
H 1.763 -1.723 -0.361

Saddle point (Å), 45.9 kcal/mol above the start
C 2.065 1.223 -0.099
C 0.794 0.907 0.680
C -0.477 1.161 -0.151
Si -1.165 -0.548 -0.688
N -2.577 -0.649 0.242
N 0.739 -0.510 1.125
N 0.383 -1.316 0.003
H 2.105 0.667 -1.037
H 2.956 0.982 0.484
H 2.102 2.283 -0.349
H 0.791 1.496 1.598
H -1.211 1.718 0.434
H -0.235 1.777 -1.018
H -1.200 -0.546 -2.162
H -1.318 -2.457 -0.735
H -3.120 -1.487 0.333
H -2.899 0.117 0.804
H 1.634 -0.821 1.484
H -0.400 -2.237 -0.092
H 1.122 -1.444 -0.690

Product (Å), -0.5 kcal/mol from the start
C 2.086 1.373 -0.252
C 0.875 1.203 0.658
C -0.448 1.462 -0.086
Si -0.999 -0.277 -0.550
N -2.536 -0.602 0.107
N 0.722 -0.158 1.214
N 0.375 -1.095 0.165
H 2.006 0.753 -1.145
H 3.007 1.108 0.270
H 2.170 2.408 -0.582
H 0.978 1.872 1.515
H -1.183 1.921 0.576
H -0.313 2.127 -0.938
H -1.045 -0.640 -1.979
H -1.518 -4.023 -0.681
H -2.995 -1.470 -0.113
H -2.730 -0.330 1.056
H 1.560 -0.486 1.679
H -1.069 -3.603 -0.263
H 1.145 -1.225 -0.487

Bond lengths, start to saddle to product (Å; atoms in order): Si4–H15 1.47, 1.92, 3.78; N7–H19 1.01, 1.21, 2.93; Si4–N7 2.77, 1.86, 1.75; H15–H19 2.72, 1.14, 0.74


OCOC(=S)CCl → C=O.O=C(S)CCl (loss of formaldehyde)

Start (Å)
C 0.054 1.786 0.947
C -0.286 0.407 0.454
S -1.241 -0.619 1.293
O 0.276 0.183 -0.722
C 0.023 -1.097 -1.352
Cl 1.770 1.854 1.418
O 0.660 -2.130 -0.713
H -0.091 2.513 0.151
H -0.542 2.029 1.817
H -1.059 -1.221 -1.386
H 0.454 -0.986 -2.339
H 0.151 -2.329 0.082

Saddle point (Å), 24.4 kcal/mol above the start
C 0.099 1.836 0.992
C -0.072 0.475 0.353
S -0.697 -0.771 1.360
O 0.246 0.370 -0.844
C -0.067 -1.454 -1.563
Cl 1.686 1.908 1.792
O 0.396 -2.238 -0.707
H 0.078 2.605 0.226
H -0.661 2.004 1.749
H -1.125 -1.190 -1.551
H 0.485 -1.291 -2.483
H -0.197 -1.867 0.328

Product (Å), 8.6 kcal/mol from the start
C -0.142 2.096 1.306
C -0.026 0.767 0.579
S 0.503 -0.613 1.537
O -0.339 0.711 -0.587
C 0.022 -2.095 -2.190
Cl 0.807 2.211 2.796
O 0.051 -2.697 -1.142
H 0.174 2.880 0.627
H -1.189 2.239 1.563
H 0.040 -0.998 -2.218
H -0.024 -2.634 -3.147
H 0.291 -1.477 0.525

Changing bonds at start, saddle and product (Å; atoms numbered as listed): O4–C5 1.45, 1.99, 3.25; O7–H12 0.96, 1.25, 2.08; S3–H12 2.52, 1.59, 1.35